Retro-[2+2] cycloaddition, calculated (gas phase, no zero-point energy; products apart; closed-shell steps only; ±0.03 eV)

reaction energy in eV
CC(C)(C)C1(C)CCS1 | C=C(C)C(C)(C)C.C=S | 1.32
C[C@@]1(O)C[C@H](C#N)O1 | C=CC#N.CC(=O)O | -0.48
C=C=NCN1CC(C)C1=O | C=C=NCN=C=O.C=CC | 0.72
C[C@@H]1C[C@@H]([C@H](N)C(=O)F)O1 | C=CC(N)C(=O)F.CC=O | 0.40
O=C(OF)[C@@H]1O[C@H]2C[C@H]21 | C1=CC1.O=CC(=O)OF | 1.45
C=C=NCN1CC(C)C1=O | C=C=NCN=C.CC=C=O | 1.83